Calculated reactions (gas phase, no zero-point energy; products apart; ±0.6 kcal/mol)

reactant: CC/C(=[CH:1]/F)[CH:2](C)[O:3][CH3:4]
product: CC/C([CH2:1]F)=[CH:2]/C.[O:3]=[CH2:4]
bonds: broken C2–O3, C4–H5; formed C1–H5
reaction energy: +10 kcal/mol
barrier: 52 kcal/mol

reactant: CC/C(=[CH:1]/F)[CH:2](C)[O:3][CH3:4]
product: CC/C([CH2:1]F)=[CH:2]\C.[O:3]=[CH2:4]
bonds: broken C2–O3, C4–H5; formed C1–H5
reaction energy: +9 kcal/mol
barrier: 53 kcal/mol

reactant: CC/C(=C/F)[CH:1]([CH3:2])[O:3]C
product: CC/C(=C/F)[CH:1]=[CH2:2].C[OH:3]
bonds: broken C1–O3, C2–H4; formed O3–H4
reaction energy: +13 kcal/mol
barrier: 69 kcal/mol

reactant: CC/[C:1](C(C)O[CH3:3])=[CH:2]/F
product: CC[C@@H:1]1[C@H](C)O[CH2:3][C@@H:2]1F
bonds: broken C3–H4; formed C1–H4, C2–C3
reaction energy: -22 kcal/mol
barrier: 93 kcal/mol

reactant: CC/[C:1](=C/F)[CH:2](OC)[CH3:3]
product: CC/[CH:1]=C/F.CO[CH:2]=[CH2:3]
bonds: broken C1–C2, C3–H4; formed C1–H4
reaction energy: +21 kcal/mol
barrier: 104 kcal/mol